Isomers, calculated energies in kJ/mol (gas phase, no zero-point energy; best shapes found; ±3 kJ/mol)

CC(=O)C/C(C)=N/O < CC(=O)/C=C(\C)NO < CC(/C=C(\C)O)=[NH+]/[O-] < CC(=O)/C=C(\C)[NH2+][O-]
0, 40, 76, 156

C[C@@H]1CCO[Si@@H]1P(C)C < C[C@@H]1CCO[Si@H]1P(C)C < CC1CCO[SiH2]P(C)C1 < C=CCCO[SiH2]P(C)C
0, 1, 31, 102

C=C/C=C/C(CC)CN < C=C[C@@H]1C[C@H](CN)[C@H]1C < C/C=C\[C@@H]1[C@H](N)[C@H]1CC < CC[C@@H](CN)[C@H]1C=CC1
0, 26, 32, 63

CC(C)OCC(=S)/N=C/C#N < C#C/N=N/C(S)=C\OC(C)C < C#C/N=N/C(=S)COC(C)C < C#CN/N=C1/SC1OC(C)C < C#C[N-]N(C#[S+])COC(C)C < CC(C)OCC12N=[N+]1[C-]=CS2
0, 240, 266, 267, 367, 425